Lowest calculated barriers found (gas phase, no zero-point energy; products apart; machine-learned potential, ±0.7 kcal/mol)

{
 "reactant": "COC1(Cl)CC(=N)N1SS",
 "reactions_kcal_mol": [
  {
   "product": "COC1(Cl)CC(N)=[N+]1S[S-]",
   "barrier": 30.2,
   "reaction_energy": 9.3,
   "type": "[1,5] hydrogen shift"
  },
  {
   "product": "COC1=CC(=N)N1SS.Cl",
   "barrier": 39.5,
   "reaction_energy": 30.6,
   "type": "loss of hydrogen chloride"
  },
  {
   "product": "CO/C(CC(=N)Cl)=N\\SS",
   "barrier": 43.4,
   "reaction_energy": -2.6
  },
  {
   "product": "COC(Cl)(CC#N)/N=[SH]/S",
   "barrier": 53.3,
   "reaction_energy": 21.7
  },
  {
   "product": "C=C(Cl)OC.N=C=NSS",
   "barrier": 56.9,
   "reaction_energy": 29.6,
   "type": "retro-[2+2] cycloaddition"
  },
  {
   "product": "COC(C)(Cl)N(C#N)SS",
   "barrier": 91.3,
   "reaction_energy": 2.0
  }
 ]
}